Isomers by computed energy, kcal/mol (gas phase, no zero-point energy; best shapes found; machine-learned potential)

C/C=C(/C)BO < C=C(BO)CC < CC1CCB1O < C=CC(C)BO < CC1(BO)CC1 < CCC1(C)BO1
0.0, 1.1 ± 0.4, 2.7 ± 0.4, 5.9 ± 0.4, 6.6 ± 0.4, 26.7 ± 0.4

---

CC1=C(/N=C/S)/C(=N/O)N1 < C/C=C(\N=C\S)C(=N)N=O < CC1NC(N=O)=C1NC=S < CC1NC(N=O)=C1/N=C/S
0.0, 4.8 ± 2.1, 8.5 ± 0.8, 18.2 ± 0.8

---

N=C(Br)C(=O)CC1CC=N1 < N=C(Br)C(=O)/C=C\N1CC1 < N=C(Br)C(=O)[C@@H]1[C@@H]2CCN12 < N=C(Br)C1=CC2CCN2O1
0.0, 13.0 ± 0.7, 18.6 ± 0.7, 31.1 ± 0.7

---

CCCB1CCO1 < C/C=C/BOCC < C=C(C)BOCC < C=CCBOCC < CCOB1CC1C
0.0, 1.9 ± 0.5, 3.1 ± 0.5, 7.6 ± 0.5, 22.5 ± 0.5

---

SC1CC[SiH2]1 < [SiH3]CC1CS1 < [SiH3]C/C=C/S < [SiH3]CCC=S < C=CC([SiH3])S < SCC1C[SiH2]1
0.0, 1.8 ± 0.4, 4.2 ± 0.3, 4.6 ± 0.4, 6.3 ± 0.3, 14.2 ± 0.3

---

C=CC(Cl)S(C)=O < C=C[C-](Cl)[S+](C)O < C=CC(Cl)[S+]([CH2-])O
0.0, 23.4 ± 0.5, 29.5 ± 0.5